Calculated start, saddle point and product (gas phase, electronic energies; from a machine-learned potential, ±2 kJ/mol)

CCC1NCCO1 → CC/C=N\CCO

Start (Å)
C 1.162 0.486 -2.025
C 1.098 0.510 -0.506
C -0.314 0.753 0.000
N -0.376 0.725 1.447
C -0.535 -0.700 1.764
C -1.131 -1.329 0.482
O -1.210 -0.264 -0.458
H 0.540 -0.312 -2.426
H 0.802 1.427 -2.443
H 2.183 0.337 -2.373
H 1.466 -0.434 -0.097
H 1.734 1.298 -0.103
H -0.693 1.701 -0.380
H -1.222 1.206 1.726
H -1.183 -0.821 2.629
H 0.432 -1.139 2.002
H -0.495 -2.131 0.103
H -2.137 -1.718 0.627

Saddle point (Å), 243 kJ/mol above the start
C 1.137 0.393 -1.695
C 1.414 0.654 -0.203
C 0.191 1.270 0.347
N -0.663 0.671 1.083
C -0.690 -0.748 1.440
C -1.315 -1.435 0.159
O -2.103 -0.563 -0.479
H 0.219 -0.183 -1.808
H 1.020 1.332 -2.234
H 1.973 -0.150 -2.129
H 1.648 -0.275 0.308
H 2.253 1.342 -0.087
H -0.082 2.267 0.023
H -1.587 1.086 1.123
H -1.356 -0.827 2.295
H 0.309 -1.080 1.715
H -0.442 -1.808 -0.436
H -1.807 -2.349 0.549

Product (Å), 31 kJ/mol from the start
C 2.217 0.200 -1.019
C 1.695 0.692 0.333
C 0.331 1.308 0.182
N -0.805 0.755 0.318
C -0.902 -0.655 0.668
C -2.139 -1.207 -0.019
O -3.286 -0.469 0.340
H 1.573 -0.581 -1.420
H 2.242 1.013 -1.743
H 3.224 -0.201 -0.923
H 1.672 -0.126 1.049
H 2.369 1.451 0.730
H 0.315 2.357 -0.110
H -3.025 0.456 0.269
H -1.038 -0.731 1.749
H -0.026 -1.243 0.383
H -1.986 -1.187 -1.103
H -2.310 -2.239 0.284

Changing bonds at start, saddle and product (Å; atoms numbered as listed): C3–O7 1.43, 3.05, 4.03; N4–H14 1.01, 1.01, 2.24; O7–H14 2.63, 2.36, 0.96